[R]C1=CC(=O)NC1=O with hydrogen chloride (addition): computed barriers against R (gas phase, no zero-point energy; relative to separate molecules; lowest routes found; ±0.03 eV)

R = chloro: Cl.O=C1C=C(Cl)C(=O)N1 → O=C1NC(O)(Cl)C=C1Cl

R,barrier / eV,reaction energy / eV
allyl,1.12,0.21
chloro,0.95,0.21
trifluoromethoxy,1.01,0.22
dimethylphosphino,0.90,0.22
trifluoromethyl,0.91,0.16